Computed reactant, transition state and product (electronic energies, gas phase; machine-learned potential, ±0.7 kcal/mol)

NCC1(C=S)N=CCNS1 → NCC1=N[C@H]2CNS[C@@H]1S2

Start (Å)
N 2.735 -0.405 0.379
C 1.666 -0.730 -0.545
C 0.248 -0.469 -0.008
C -0.020 -1.341 1.194
S -0.693 -0.925 2.600
N 0.131 0.926 0.311
C -1.002 1.511 0.296
C -2.278 0.935 -0.256
N -1.995 0.222 -1.503
S -0.995 -1.123 -1.255
H 2.738 -1.038 1.168
H 2.584 0.526 0.747
H 1.776 -0.132 -1.449
H 1.749 -1.777 -0.840
H 0.288 -2.374 1.026
H -1.009 2.548 0.625
H -2.988 1.735 -0.463
H -2.736 0.234 0.443
H -1.548 0.855 -2.158

Saddle point (Å), 21.2 kcal/mol above the start
N 2.912 -0.241 0.016
C 1.726 -0.665 -0.714
C 0.432 -0.327 -0.011
C -0.125 -1.231 1.006
S -1.075 -0.654 2.234
N 0.125 0.958 0.198
C -1.071 1.187 0.737
C -2.315 0.803 -0.052
N -1.972 0.128 -1.299
S -1.170 -1.347 -1.112
H 2.969 -0.719 0.905
H 2.837 0.746 0.225
H 1.721 -0.184 -1.689
H 1.775 -1.741 -0.881
H 0.264 -2.242 1.030
H -1.161 2.067 1.369
H -2.839 1.725 -0.317
H -2.993 0.174 0.524
H -1.390 0.743 -1.858

Product (Å), -22.0 kcal/mol from the start
N 2.980 -0.541 0.104
C 1.840 -0.211 -0.747
C 0.569 0.015 0.017
C -0.155 -1.129 0.697
S -1.005 -0.307 2.061
N -0.007 1.153 0.084
C -1.246 1.052 0.855
C -2.386 0.709 -0.125
N -2.015 -0.301 -1.117
S -1.358 -1.754 -0.536
H 2.844 -1.427 0.570
H 3.094 0.161 0.823
H 2.066 0.691 -1.310
H 1.693 -1.027 -1.456
H 0.468 -1.957 1.028
H -1.451 1.973 1.394
H -2.657 1.604 -0.685
H -3.251 0.363 0.436
H -1.374 0.111 -1.783

Bond lengths, start to saddle to product (Å; atoms in order): C3–S10 1.88, 2.20, 2.67; C4–S10 2.64, 2.36, 1.83; S5–C7 3.37, 2.37, 1.83